Calculated relative energies of isomers, kJ/mol (gas phase, electronic energies; best shapes found; machine-learned potential, ±2 kJ/mol)

isomer,energy
CC1OC=C1C(=O)Cl,0
C[C@@H]1O[C@@H](Cl)C1=C=O,60
C=COC(Cl)C#CO,192